Lowest calculated barriers found (electronic energies, gas phase; from a machine-learned potential)

reaction, barrier, reaction energy (kJ/mol)
C#CC(=C=NC)OCCC -> C#CC(C)(C#N)OCCC | 186 ± 9 | -134 ± 3